Loss of hydrogen fluoride, calculated barrier (gas phase, electronic energies; closed-shell steps only; machine-learned potential, ±0.6 kcal/mol)

(barrier; kcal/mol)
OC1CCC(F)(F)O1 | F.OC1CC=C(F)O1 | 62.0
COCOC(C)(N)F | COCOC(C)=N.F | 37.8
N=CC(F)F | F.N=C=CF | 90.5
C=C=C(CO)C(C)(O)F | C=C=C(CO)C(C)=O.F | 38.1
C=N/C=C(/Br)C(C)(F)F | C=N/C=C(/Br)C(=C)F.F | 65.4
N=CC(F)F | F.FC1C=N1 | 80.2